[2+1] cycloaddition: 6 computed examples (electronic energies, gas phase; relative to separate molecules)

(barrier, reaction energy; kcal/mol)
CC/C=C/N.C[C@H]1O[C@@H]1N=S → CCC1C(N)[N+]1([S-])C1OC1C: 6.2 ± 2.1, -17.6 ± 2.1
C=[N+]=[N-].O=C1C=CC(=O)C=C1 → C=NN1[C@H]2C(=O)C=CC(=O)[C@H]21: 30.0 ± 0.8, -1.0 ± 0.8
C=[N+]=[N-].CC1=CC(=O)C=CC1=O → C=NN1[C@H]2C(=O)C=CC(=O)[C@]21C: 30.3 ± 0.8, 0.5 ± 0.8
C=[N+]=[N-].CC1=CC(=O)C=CC1=O → C=NN1[C@H]2C(=O)C(C)=CC(=O)[C@H]21: 33.8 ± 0.8, -1.1 ± 0.8
CN=[N+]=[N-].N#CC1=CC(=O)C=CC1=O → C/N=N/N1[C@H]2C(=O)C=CC(=O)[C@]21C#N: 39.0 ± 1.0, 11.8 ± 1.0
O=C1C=CC(=O)C(CCO)=C1.[N-]=[N+]=N → N=NN1[C@H]2C(=O)C=CC(=O)[C@]21CCO: 42.7 ± 1.0, 16.1 ± 1.0